Computed reactions, easiest found (gas phase, no zero-point energy; relative to separate molecules; products apart, ions in contact; closed-shell steps only; from a machine-learned potential)

product, barrier, reaction energy (kcal/mol)

Start: C1=NCC=C2OCSPC=12
C=CC1=C(C#N)PSCO1	10.3 ± 0.8	-50.0 ± 0.7
c1cc2c(cn1)PSCO2	54.4 ± 0.7	-71.4 ± 0.7
C1OC2=C(PS1)C1=NC1C2	62.8 ± 0.8	0.8 ± 0.7
C1=NC2=CPSCOC2=C1	65.8 ± 0.7	-43.3 ± 0.8


Start: C[C@]1(Br)CNC(=O)[C@]1(N)O
CC(Br)(CN[C]O)C(N)=O	52.4 ± 0.7	33.4 ± 0.7
C[C@]1(Br)CN=C(O)[C@]1(N)O	56.7 ± 0.7	15.1 ± 0.7
CC1(Br)CNC(=O)C1=N.O	64.2 ± 0.7	14.9 ± 0.7
CC(Br)CNC(=O)C(N)=O	75.1 ± 0.7	-11.8 ± 0.7


Start: C=C(C)CC(=O)CC(C)C
C=C(C)/C=C(/O)CC(C)C	67.2 ± 0.4	9.2 ± 0.4
CC(C)/C=C1/CC(C)CO1	68.9 ± 2.1	2.2 ± 0.4
C=C(C)C/C(O)=C/C(C)C	73.5 ± 0.4	10.6 ± 0.4
C#CC.C=C(O)CC(C)C	74.5 ± 0.4	46.0 ± 0.4


Start: NSC(O)=S
NSC(=O)S	32.3 ± 0.3	-2.5 ± 0.4
O.[NH+]#S#C[S-]	62.4 ± 0.4	61.3 ± 0.4


Start: CC(F)(S)NO.O=CCP
C[C@](F)(S)NO[C@H](O)CP	39.2 ± 0.7	-12.4 ± 0.7


Start: C=CC(O)(F)OC=O
C=CC(=O)F.O=CO	15.8 ± 0.6	-0.5 ± 0.6
O=COC/C=C(\O)F	42.4 ± 0.6	1.6 ± 0.6
C=CC(=O)OC=O.F	47.6 ± 0.6	6.4 ± 0.6
C/C=C(\O)F.O=C=O	51.1 ± 0.6	-12.1 ± 0.6
C/C=C(/O)F.O=C=O	51.1 ± 0.6	-11.7 ± 0.6


Start: C[C@H]1C[Si@H]1S.SC1CCSC1
CC(C)[SiH]([S-])[S+]1CCC(S)C1	32.9 ± 0.8	-39.6 ± 0.8


Start: C=C(OC)[C@H]1C[C@]1(N)F
CO/C(C)=C\CC(=N)F	43.2 ± 0.6	-15.1 ± 0.6
C=C(OC)C(C)C(=N)F	69.5 ± 2.1	-16.9 ± 0.6


Start: CC1(Br)C=CSC1
CC1=C[CH-][S+](Br)C1	22.7 ± 0.5	19.2 ± 0.5
Br.Cc1ccsc1	25.9 ± 0.5	1.4 ± 0.6
C/C(=C/C=S)CBr	62.2 ± 2.1	15.8 ± 0.5
C[C@]1(Br)C[C@H]1C=S	67.8 ± 2.1	26.3 ± 0.5
CC/C(Br)=C\C=S	84.8 ± 0.6	17.2 ± 0.5


Start: COCC(C#[O+])P(C)C
C[O+](CC=C=O)P(C)C	33.2 ± 0.6	6.0 ± 0.7
C=[O+]CC(C=O)P(C)C	35.4 ± 0.6	29.9 ± 0.6
C/[O+]=C/C=C=O.CPC	51.0 ± 0.6	19.9 ± 0.6
C/[O+]=C\C(C=O)P(C)C	60.7 ± 0.6	7.8 ± 0.6
C=O.CP(C)(C)=CC#[O+]	67.7 ± 0.6	-28.6 ± 0.7
CP(C)C1COCC1=[OH+]	77.8 ± 0.6	-4.8 ± 0.6


Start: CC(N)COC1=NCS1
C=NC(=S)OCC(C)N	23.4 ± 0.6	-1.5 ± 0.6
C=C(C)N.O=C1NCS1	46.5 ± 0.6	-6.1 ± 0.6
CC1CO/C(=N/CS)N1	48.6 ± 0.6	-17.0 ± 0.6
CC(CO)NC1=NCS1	57.3 ± 0.6	-3.6 ± 0.6
C=CCOC1=NCS1.N	75.5 ± 0.6	19.4 ± 0.6


Start: C#CC[C@]1(C)O[C@@H]1C
C#C/C=C(\C)C(C)O	57.0 ± 0.3	-10.2 ± 0.3
C=C=CC(C)C(C)=O	57.8 ± 0.3	-22.5 ± 0.3
C#C/C=C(/C)C(C)O	60.1 ± 0.3	-10.4 ± 0.3
C#CCC(C)(O)C=C	61.5 ± 0.3	-8.0 ± 0.3
C#CCC(=C)C(C)O	62.1 ± 0.3	-6.4 ± 0.3
C#CCC(C)C(C)=O	63.4 ± 2.0	-21.9 ± 0.3